Lowest calculated barriers found (gas phase, electronic energies; reactants and products apart; closed-shell steps only)

reactant: C=N[C@@](N)(C(=C)S)[C@H](C)C=O
product: C=N[C@@]1(N)C(=S)C[C@H](O)[C@H]1C
barrier: 29.2 ± 0.8 kcal/mol
reaction energy: -15.0 ± 0.8 kcal/mol

reactant: C=N[C@@](N)(C(=C)S)[C@H](C)C=O
product: C=N[C@@]1(N)C(=S)C[C@@H](O)[C@H]1C
barrier: 36.0 ± 0.8 kcal/mol
reaction energy: -17.6 ± 0.8 kcal/mol

reactant: C1=NC2(CO2)NC1
product: OCC1=NCC=N1
barrier: 29.5 ± 0.5 kcal/mol
reaction energy: -22.8 ± 0.5 kcal/mol

reactant: C1=NC2(CO2)NC1
product: O=CC1N=CCN1
barrier: 39.6 ± 0.5 kcal/mol
reaction energy: -16.4 ± 0.5 kcal/mol

reactant: C1=NC2(CO2)NC1
product: OCc1ncc[nH]1
barrier: 45.6 ± 0.5 kcal/mol
reaction energy: -37.0 ± 0.5 kcal/mol

reactant: C1=NC2(CO2)NC1
product: O=C1CNCC=N1
barrier: 57.3 ± 0.5 kcal/mol
reaction energy: -22.0 ± 0.5 kcal/mol

reactant: C1=NC2(CO2)NC1
product: COC1=NCC=N1
barrier: 58.3 ± 0.5 kcal/mol
reaction energy: -21.2 ± 0.5 kcal/mol

reactant: FC12O[C]N1S2
product: O=C(F)N1[C]S1
barrier: 8.5 ± 0.4 kcal/mol
reaction energy: -39.7 ± 0.4 kcal/mol

reactant: FC12O[C]N1S2
product: N#COC(F)=S
barrier: 9.0 ± 0.5 kcal/mol
reaction energy: -77.5 ± 0.4 kcal/mol

reactant: FC12O[C]N1S2
product: FC1=NS1.[C-]#[O+]
barrier: 18.3 ± 0.4 kcal/mol
reaction energy: -53.8 ± 0.5 kcal/mol

reactant: FC12O[C]N1S2
product: O=[C-][N+]1=C(F)S1
barrier: 21.0 ± 0.4 kcal/mol
reaction energy: +5.1 ± 2.0 kcal/mol

reactant: C=C1SC1(C)N.CP/C=C(\O)F
product: C/C(N)=C(/C)S[PH](C)=CC(=O)F
barrier: 17.8 ± 0.8 kcal/mol
reaction energy: -48.9 ± 0.8 kcal/mol

reactant: C=C1SC1(C)N.CP/C=C(\O)F
product: CP[C@@H](C[C@H]1S[C@@]1(C)N)C(=O)F
barrier: 28.0 ± 0.8 kcal/mol
reaction energy: -49.6 ± 0.8 kcal/mol

reactant: C=C1SC1(C)N.CP/C=C(\O)F
product: C/P=C\[C@@](O)(F)C[C@@H]1S[C@]1(C)N
barrier: 33.1 ± 0.8 kcal/mol
reaction energy: -31.2 ± 0.8 kcal/mol

reactant: C=C1SC1(C)N.CP/C=C(\O)F
product: CP[C@@H]1CC(=S)[C@](C)(N)[C@@]1(O)F
barrier: 44.3 ± 2.2 kcal/mol
reaction energy: -49.7 ± 0.8 kcal/mol

reactant: C=C1SC1(C)N.CP/C=C(\O)F
product: C=C1S[C@@]1(C)N[C@](O)(F)CPC
barrier: 46.0 ± 0.8 kcal/mol
reaction energy: -23.8 ± 0.8 kcal/mol

reactant: C[C@@](Cl)(C=C=O)[C@H](Cl)ON
product: C=C(C=C=O)C(Cl)ON.Cl
barrier: 38.8 ± 0.7 kcal/mol
reaction energy: +16.2 ± 0.7 kcal/mol

reactant: C[C@@](Cl)(C=C=O)[C@H](Cl)ON
product: C[C@](Cl)(C=O)[C@@H]1NC1=O.Cl
barrier: 57.1 ± 2.1 kcal/mol
reaction energy: -13.2 ± 0.7 kcal/mol

reactant: C[C@@](Cl)(C=C=O)[C@H](Cl)ON
product: CC(ON)C(Cl)(Cl)C=C=O
barrier: 68.7 ± 0.7 kcal/mol
reaction energy: +5.0 ± 0.7 kcal/mol

reactant: C[C@@](Cl)(C=C=O)[C@H](Cl)ON
product: NO[C@@H](Cl)[C@@]1(Cl)C[C@H]1C=O
barrier: 74.5 ± 2.1 kcal/mol
reaction energy: +11.2 ± 0.7 kcal/mol

reactant: C[C@@](Cl)(C=C=O)[C@H](Cl)ON
product: C#CO.C=C(Cl)C(Cl)ON
barrier: 83.2 ± 0.7 kcal/mol
reaction energy: +60.1 ± 0.7 kcal/mol

reactant: C=C=C(F)Cl.NC[SiH]1CO1
product: C=C([NH2+]C[SiH]1CO1)[C-](F)Cl
barrier: 28.2 ± 0.7 kcal/mol
reaction energy: +16.1 ± 0.7 kcal/mol

reactant: C=C=C(F)Cl.NC[SiH]1CO1
product: NC[SiH]1C/C(=C(/F)Cl)CO1
barrier: 46.3 ± 0.7 kcal/mol
reaction energy: -81.3 ± 0.7 kcal/mol

reactant: C=C=C(F)Cl.NC[SiH]1CO1
product: FC(Cl)=C1CC1.[O-][SiH]1C[NH2+]1
barrier: 49.6 ± 2.1 kcal/mol
reaction energy: -20.2 ± 0.7 kcal/mol

reactant: C=CSC(C)/N=C/C
product: C/C=N/C(C)CC=S
barrier: 28.9 ± 0.6 kcal/mol
reaction energy: -3.1 ± 0.6 kcal/mol

reactant: C=CSC(C)/N=C/C
product: C/C=N/CC.C=C=S
barrier: 45.2 ± 0.6 kcal/mol
reaction energy: +23.4 ± 0.6 kcal/mol

reactant: C=CSC(C)/N=C/C
product: C/C=N/[C@@H](C)[C@@H]1CS1
barrier: 46.8 ± 0.6 kcal/mol
reaction energy: -5.6 ± 0.6 kcal/mol

reactant: C=CSC(C)/N=C/C
product: C=C/N=C/C.CC=S
barrier: 47.2 ± 0.6 kcal/mol
reaction energy: +20.2 ± 0.6 kcal/mol

reactant: C=CSC(C)/N=C/C
product: CC1=NC(C)CCS1
barrier: 59.9 ± 0.6 kcal/mol
reaction energy: -27.4 ± 0.6 kcal/mol

reactant: C=CSC(C)/N=C/C
product: CC1=N[C@@H](C)[C@@H](C)S1
barrier: 61.9 ± 0.6 kcal/mol
reaction energy: -30.8 ± 0.6 kcal/mol

reactant: C=CSC(C)/N=C/C
product: C=CNC(C)SC=C
barrier: 71.2 ± 0.6 kcal/mol
reaction energy: +5.7 ± 0.6 kcal/mol

reactant: CN(C)O[C@@]1(F)C[C@H]1O
product: CN(C)[OH+][C-](F)CC=O
barrier: 65.0 ± 0.6 kcal/mol
reaction energy: +55.6 ± 0.6 kcal/mol

reactant: CN(C)O[C@@]1(F)C[C@H]1O
product: CN(C)OC1=C(O)C1.F
barrier: 72.7 ± 0.6 kcal/mol
reaction energy: +45.5 ± 0.7 kcal/mol

reactant: CN(C)O[C@@]1(F)C[C@H]1O
product: CN(C)OC1=CC1O.F
barrier: 73.8 ± 0.6 kcal/mol
reaction energy: +37.6 ± 0.6 kcal/mol

reactant: CN(C)O[C@@]1(F)C[C@H]1O
product: CN(C)OC(C)(F)C=O
barrier: 79.0 ± 0.7 kcal/mol
reaction energy: -24.2 ± 0.6 kcal/mol

reactant: CCC1=CSC(C)C1
product: CC[C@@]1(C=S)C[C@H]1C
barrier: 62.2 ± 2.1 kcal/mol
reaction energy: +23.6 ± 0.6 kcal/mol

reactant: CCC1=CSC(C)C1
product: C=CC/C(=C\S)CC
barrier: 64.2 ± 2.1 kcal/mol
reaction energy: +22.1 ± 0.6 kcal/mol

reactant: CCC1=CSC(C)C1
product: CC[C@@H]1[C]S[C@H](C)C1
barrier: 64.5 ± 0.6 kcal/mol
reaction energy: +43.0 ± 0.6 kcal/mol

reactant: CCC1=CSC(C)C1
product: CC/C=C(\C=S)CC
barrier: 72.4 ± 0.6 kcal/mol
reaction energy: +16.6 ± 0.6 kcal/mol

reactant: CCC1=CSC(C)C1
product: C/C=C/C(C=S)CC
barrier: 77.2 ± 0.6 kcal/mol
reaction energy: +21.7 ± 0.6 kcal/mol

reactant: CCC1=CSC(C)C1
product: CC[C@]12CS[C@H](C1)C2
barrier: 81.4 ± 2.1 kcal/mol
reaction energy: +13.1 ± 0.6 kcal/mol

reactant: CCC1=CSC(C)C1
product: CCC1=CSCCC1
barrier: 88.2 ± 0.6 kcal/mol
reaction energy: +0.5 ± 0.6 kcal/mol

reactant: C=NC(F)CO.CC1BOSC1
product: C=NC(C)F.CC1CSOB1O
barrier: 58.9 ± 0.9 kcal/mol
reaction energy: -51.4 ± 0.8 kcal/mol

reactant: CC1(C=S)CO1.N#CON1CC1
product: C[C@@]1([C@H](N=C=O)SN2CC2)CO1
barrier: 28.2 ± 2.2 kcal/mol
reaction energy: -69.3 ± 0.8 kcal/mol

reactant: OC(F)=C=NC1CS1
product: [O-]C(F)=C=[NH+]C1CS1
barrier: 24.4 ± 0.6 kcal/mol
reaction energy: -11.4 ± 0.6 kcal/mol

reactant: OC(F)=C=NC1CS1
product: C=CSC(O)(F)C#N
barrier: 33.5 ± 0.7 kcal/mol
reaction energy: -33.1 ± 0.6 kcal/mol

reactant: OC(F)=C=NC1CS1
product: N#CC(O)(F)CC=S
barrier: 42.8 ± 0.6 kcal/mol
reaction energy: -40.4 ± 0.6 kcal/mol

reactant: OC(F)=C=NC1CS1
product: O=C(F)/C=N\C1CS1
barrier: 46.3 ± 0.6 kcal/mol
reaction energy: -39.3 ± 0.6 kcal/mol

reactant: OC(F)=C=NC1CS1
product: O/C(F)=C1/CSC=N1
barrier: 50.4 ± 0.6 kcal/mol
reaction energy: -50.7 ± 0.6 kcal/mol

reactant: OC(F)=C=NC1CS1
product: C1=CS1.N#CC(O)F
barrier: 50.4 ± 0.6 kcal/mol
reaction energy: +18.6 ± 0.6 kcal/mol

reactant: OC(F)=C=NC1CS1
product: F.O=C=C=NC1CS1
barrier: 53.1 ± 0.6 kcal/mol
reaction energy: +10.1 ± 0.6 kcal/mol